Calculated reaction path (gas phase, electronic energies; ±0.02 eV)

C=CCC/C=C(/C)COC → C=CCC(C)(C=C)COC ([3,3] sigmatropic shift)

Start (Å)
C -1.53 -2.25 1.01
C -1.83 -0.97 1.23
C -2.65 -0.11 0.31
C -1.82 1.03 -0.29
C -0.80 0.54 -1.27
C 0.52 0.46 -1.13
C 1.39 -0.11 -2.22
C 1.26 0.92 0.08
O 2.06 -0.15 0.57
C 2.83 0.26 1.67
H -1.89 -2.76 0.13
H -0.92 -2.80 1.70
H -1.45 -0.48 2.12
H -3.49 0.31 0.85
H -3.06 -0.73 -0.50
H -2.50 1.72 -0.80
H -1.36 1.60 0.52
H -1.22 0.17 -2.21
H 2.13 0.63 -2.55
H 1.95 -0.97 -1.85
H 0.80 -0.41 -3.08
H 0.59 1.26 0.87
H 1.92 1.76 -0.18
H 3.51 1.07 1.40
H 3.41 -0.60 2.00
H 2.20 0.60 2.50

Saddle point (Å), 1.51 eV above the start
C -0.72 -1.41 0.08
C -1.62 -0.74 0.95
C -2.64 0.04 0.37
C -1.74 1.39 -0.54
C -0.81 0.72 -1.36
C 0.23 -0.07 -0.79
C 1.11 -0.83 -1.78
C 1.04 0.57 0.32
O 1.84 -0.39 0.96
C 2.64 0.20 1.97
H -1.16 -1.89 -0.79
H 0.07 -1.99 0.53
H -1.28 -0.49 1.95
H -3.30 0.58 1.04
H -3.18 -0.40 -0.46
H -2.54 1.91 -1.06
H -1.37 1.96 0.30
H -1.14 0.43 -2.35
H 1.84 -0.15 -2.23
H 1.66 -1.62 -1.28
H 0.50 -1.26 -2.57
H 0.38 1.06 1.04
H 1.69 1.35 -0.13
H 3.31 0.95 1.55
H 3.23 -0.59 2.42
H 2.02 0.67 2.74

Product (Å), 0.01 eV from the start
C -0.69 -1.31 -0.18
C -1.59 -0.94 0.95
C -2.91 -0.82 0.85
C -0.99 2.09 -1.20
C -0.75 0.81 -1.47
C 0.16 -0.14 -0.73
C 1.17 -0.71 -1.73
C 0.89 0.57 0.40
O 1.64 -0.37 1.13
C 2.34 0.23 2.19
H -1.28 -1.72 -1.00
H 0.01 -2.09 0.15
H -1.11 -0.76 1.91
H -3.52 -0.54 1.70
H -3.42 -1.00 -0.09
H -1.66 2.67 -1.82
H -0.55 2.60 -0.36
H -1.23 0.37 -2.34
H 1.76 0.09 -2.17
H 1.84 -1.40 -1.23
H 0.65 -1.23 -2.53
H 0.18 1.07 1.07
H 1.55 1.34 -0.02
H 3.05 0.98 1.82
H 2.88 -0.55 2.71
H 1.65 0.72 2.88

Changing bonds at start, saddle and product (Å; atoms numbered as listed): C3-C4 1.54, 1.86, 4.04; C1-C6 4.02, 1.86, 1.55


CC[C@H](C)[C@@H](F)CO → CC/C(C)=C\CO.F (loss of hydrogen fluoride)

Start (Å)
C -0.51 -2.25 -0.74
C -0.62 -0.75 -0.52
C 0.49 -0.19 0.38
C 0.49 -0.86 1.76
C 0.36 1.31 0.55
F 1.48 1.76 1.27
C 0.34 2.13 -0.73
O -1.01 2.20 -1.18
H -0.67 -2.81 0.18
H 0.48 -2.52 -1.12
H -1.24 -2.59 -1.47
H -0.59 -0.24 -1.48
H -1.59 -0.51 -0.08
H 1.45 -0.37 -0.10
H 0.75 -1.91 1.68
H -0.49 -0.78 2.22
H 1.22 -0.38 2.41
H -0.52 1.57 1.14
H 0.98 1.66 -1.49
H 0.73 3.12 -0.50
H -1.05 2.78 -1.94

Saddle point (Å), 2.64 eV above the start
C -0.14 -2.25 -0.89
C -0.55 -0.80 -0.69
C 0.12 -0.15 0.51
C -0.03 -0.87 1.83
C 0.39 1.22 0.53
F 2.31 1.04 0.11
C 0.15 2.15 -0.63
O -1.26 2.35 -0.65
H -0.47 -2.88 -0.06
H 0.94 -2.35 -0.98
H -0.59 -2.65 -1.80
H -0.31 -0.23 -1.60
H -1.63 -0.73 -0.57
H 1.36 0.03 0.27
H 0.44 -1.85 1.81
H -1.08 -1.00 2.07
H 0.44 -0.30 2.63
H 0.62 1.68 1.48
H 0.51 1.70 -1.55
H 0.69 3.08 -0.46
H -1.44 3.15 -1.13

Product (Å), 0.30 eV from the start
C 0.25 -1.84 -1.14
C -0.84 -0.91 -0.61
C -0.41 -0.12 0.59
C -0.48 -0.84 1.90
C 0.02 1.15 0.54
F 2.74 -0.21 0.63
C 0.16 1.99 -0.69
O -0.84 3.01 -0.63
H 0.60 -2.52 -0.37
H 1.11 -1.27 -1.49
H -0.12 -2.43 -1.97
H -1.17 -0.24 -1.41
H -1.71 -1.50 -0.32
H 1.85 0.07 0.61
H 0.08 -1.78 1.86
H -1.52 -1.10 2.12
H -0.09 -0.24 2.72
H 0.28 1.65 1.47
H 0.05 1.39 -1.59
H 1.16 2.44 -0.71
H -0.63 3.67 -1.30

Bond lengths, start to saddle to product (Å; atoms in order): C3-H14 1.10, 1.28, 2.27; C5-F6 1.40, 1.97, 3.04; F6-H14 2.53, 1.40, 0.93